Easiest reactions found, calculated (electronic energies, gas phase; products apart; machine-learned potential)

reactant: C=C(C)C(N=C=C(C)F)NC
product: CN/C=C(\C)CC(C)(F)C#N
reaction energy: -38 ± 1 kcal/mol
barrier: 16 ± 1 kcal/mol

reactant: C=C(C)C(N=C=C(C)F)NC
product: C=C(C)/C=N/C=C(/C)F.C=N
reaction energy: -4 ± 1 kcal/mol
barrier: 30 ± 1 kcal/mol

reactant: C=C(C)C(N=C=C(C)F)NC
product: C=C1C/C(=C(\C)F)NC1NC
reaction energy: -29 ± 1 kcal/mol
barrier: 73 ± 2 kcal/mol

reactant: C=C(C)C(N=C=C(C)F)NC
product: CC(F)=C=NC1N(C)C1(C)C
reaction energy: 10 ± 1 kcal/mol
barrier: 78 ± 2 kcal/mol

reactant: CCC(N)/C=C\CN
product: CC/C=C/C=C/N.N
reaction energy: 4 ± 1 kcal/mol
barrier: 53 ± 1 kcal/mol

reactant: CCC(N)/C=C\CN
product: CC[C@H]1[CH-][C@H](CN)[NH2+]1
reaction energy: 65 ± 1 kcal/mol
barrier: 70 ± 1 kcal/mol

reactant: CCC(N)/C=C\CN
product: CC[C@H](N)C[C@@H]1CN1
reaction energy: 8 ± 1 kcal/mol
barrier: 81 ± 1 kcal/mol

reactant: CCC(N)/C=C\CN
product: NCC[C@H]1CC[C@@H]1N
reaction energy: 2 ± 1 kcal/mol
barrier: 98 ± 1 kcal/mol